Easiest reactions found, calculated (electronic energies, gas phase; reactants and products apart; closed-shell steps only; from a machine-learned potential)

reactant: CC=C=CNC.COC(S)OC
product: C/C=C\C(NC)SC(OC)OC
barrier: 18.2 ± 0.8 kcal/mol
reaction energy: -33.0 ± 0.8 kcal/mol

---

reactant: C/C(N)=C1/C[Si]1(C)C#N
product: CC(=N)/C(C)=[Si](/C)C#N
barrier: 51.4 ± 0.6 kcal/mol
reaction energy: +3.3 ± 0.6 kcal/mol

---

reactant: BrC#CC1=CB1.C/C=C\C1=CO1
product: C/C=C\C(=O)C1C(Br)=C1C1=CB1
barrier: -2.4 ± 0.8 kcal/mol
reaction energy: -83.6 ± 0.8 kcal/mol

---

reactant: C=C1OC(C)OC(C)=C1C
product: C=C=C(C)C(C)=O.CC=O
barrier: 57.6 ± 0.4 kcal/mol
reaction energy: +31.1 ± 0.4 kcal/mol

reactant: C=C1OC(C)OC(C)=C1C
product: C=CO/C(C)=C(/C)C(C)=O
barrier: 60.1 ± 0.4 kcal/mol
reaction energy: +14.4 ± 0.4 kcal/mol

reactant: C=C1OC(C)OC(C)=C1C
product: C#C/C(C)=C(/C)OC(C)O
barrier: 87.0 ± 0.4 kcal/mol
reaction energy: +33.9 ± 0.4 kcal/mol

---

reactant: CCCC[C@]1(O)[C@H](Cl)N1C
product: CCCCC(=O)C(Cl)NC
barrier: 39.5 ± 0.7 kcal/mol
reaction energy: -25.4 ± 0.7 kcal/mol

---

reactant: CCC(=S)C(C)(C)C[SiH3]
product: CCC1S[SiH2]CC1(C)C
barrier: 38.6 ± 0.6 kcal/mol
reaction energy: -39.4 ± 0.6 kcal/mol

reactant: CCC(=S)C(C)(C)C[SiH3]
product: C/C=C(\S)C(C)(C)C[SiH3]
barrier: 60.4 ± 0.6 kcal/mol
reaction energy: +1.4 ± 0.6 kcal/mol

reactant: CCC(=S)C(C)(C)C[SiH3]
product: CC(C)=C[SiH3].CCC=S
barrier: 63.2 ± 2.1 kcal/mol
reaction energy: +23.5 ± 0.6 kcal/mol

reactant: CCC(=S)C(C)(C)C[SiH3]
product: CC1[SiH2]CC(C)(C)C1=S.[H][H]
barrier: 79.2 ± 0.6 kcal/mol
reaction energy: +11.7 ± 0.6 kcal/mol

reactant: CCC(=S)C(C)(C)C[SiH3]
product: CC([SiH3])C(=S)C(C)(C)C
barrier: 84.6 ± 0.6 kcal/mol
reaction energy: -2.0 ± 0.6 kcal/mol